[1,4] shift of a group, calculated (gas phase, electronic energies; closed-shell steps only)

barrier, reaction energy in kcal/mol
- CC(C)(C)C/[O+]=C/[Si](C)(C)C → C[C+](C)COC(C)[Si](C)(C)C: 50 ± 1, 21 ± 1
- N/C(N=O)=C1/CO1 → NC1=C([O-])C[N+]1=O: 18 ± 1, -38 ± 1
- FCC#COCCl → C=[O+]/[C-]=C(\Cl)CF: 49 ± 1, 39 ± 1
- O=C1OC2=C1NC2 → O=C([O-])C1=C2C[NH+]21: 32 ± 1, 19 ± 1
- CC(=O)/C=C(\[O-])CCN → [CH2-]CC(=O)C(N)C(C)=O: 99 ± 2, 53 ± 1